Calculated reactions (electronic energies, gas phase; reactants and products apart; closed-shell steps only)

reactant: C#C/[N:3]=C/[SH:4].CS[CH:1]=[O:2]
product: C#C[N:3](C=[S:4])[CH:1](SC)[OH:2]
bonds: broken S4–H5; formed C1–N3, O2–H5
barrier: 14 ± 1 kcal/mol
reaction energy: -9 ± 1 kcal/mol

reactant: C#C/N=C/[SH:3].CS[CH:1]=[O:2]
product: C#C/N=C/[S:3][CH:1](SC)[OH:2]
bonds: broken S3–H4; formed C1–S3, O2–H4
barrier: 25 ± 1 kcal/mol
reaction energy: -8 ± 1 kcal/mol

reactant: CS[CH:1]=[O:2].S/[CH:4]=N/C#[CH:3]
product: CS[C@H:1]1[O:2][C@@H:4](S)N=C=[CH:3]1
bonds: formed C1–C3, O2–C4
barrier: 31 ± 1 kcal/mol
reaction energy: 6 ± 1 kcal/mol

reactant: CS[CH:1]=[O:2].S/[CH:4]=N/C#[CH:3]
product: CS[C@@H:1]1[O:2][CH:3]=C=N[C@@H:4]1S
bonds: formed C1–C4, O2–C3
barrier: 42 ± 1 kcal/mol
reaction energy: 12 ± 1 kcal/mol

reactant: CS[CH:1]=O.S/[CH:3]=N/C#[CH:2]
product: CS[C:1](=O)[CH:2]=C=N[CH2:3]S
bonds: broken C1–H4; formed C1–C2, H4–C3
barrier: 49 ± 1 kcal/mol
reaction energy: -39 ± 1 kcal/mol

reactant: CC[C@](C)(O)[C@@H:1]1[CH2:2][CH2:3][S:4]1
product: CCC(C)(O)[CH:1]=[CH2:2].[CH2:3]=[S:4]
bonds: broken C1–S4, C2–C3
barrier: 62 ± 2 kcal/mol
reaction energy: 33 ± 1 kcal/mol

reactant: CC[C@](C)(O)[C@@H:1]1[CH2:2][CH2:3][S:4]1
product: CCC(C)(O)[CH:1]=[S:4].[CH2:2]=[CH2:3]
bonds: broken C1–C2, C3–S4
barrier: 68 ± 2 kcal/mol
reaction energy: 27 ± 1 kcal/mol

reactant: CC[C@:1]([C@@H]1CCS1)([CH3:2])[OH:3]
product: CC[C:1](C1CCS1)=[O:3].[CH4:2]
bonds: broken C1–C2, O3–H4; formed C2–H4
barrier: 90 ± 1 kcal/mol
reaction energy: 10 ± 1 kcal/mol

reactant: C[CH2:1][C@@:2](C)([C@@H]1CCS1)[OH:3]
product: C[C:2](C1CCS1)=[O:3].C[CH3:1]
bonds: broken C1–C2, O3–H4; formed C1–H4
barrier: 90 ± 1 kcal/mol
reaction energy: 12 ± 1 kcal/mol

reactant: C[C:3](F)([N:2]=C=[CH2:1])[CH3:4]
product: C([CH3:1])#[N:2].C[C:3](F)=[CH2:4]
bonds: broken N2–C3, C4–H5; formed C1–H5
barrier: 44 ± 1 kcal/mol
reaction energy: -2 ± 1 kcal/mol

reactant: C=C=N[C:1](C)([CH3:2])[F:3]
product: C=C=N[C:1](C)=[CH2:2].[FH:3]
bonds: broken C1–F3, C2–H4; formed F3–H4
barrier: 57 ± 1 kcal/mol
reaction energy: 19 ± 1 kcal/mol

reactant: C[C:2](C)(N=C=[CH2:1])[F:3]
product: C[C:2](C)=NC#[CH:1].[FH:3]
bonds: broken C1–H4, C2–F3; formed F3–H4
barrier: 67 ± 1 kcal/mol
reaction energy: 25 ± 1 kcal/mol

reactant: CC(C)(F)[N:2]=C=[CH2:1]
product: CC(C)(F)[NH:2]C#[CH:1]
bonds: broken C1–H3; formed N2–H3
barrier: 89 ± 1 kcal/mol
reaction energy: 14 ± 1 kcal/mol

reactant: C=NC[C:1](=O)[O+:2](C)[BH3-:3]
product: C=NC[CH:1]=O.C[O:2][BH2:3]
bonds: broken C1–O2, B3–H4; formed C1–H4
barrier: 20 ± 1 kcal/mol
reaction energy: -17 ± 1 kcal/mol

reactant: C=NCC(=O)[O+:1]([CH3:2])[BH3-:3]
product: C=NCC(=O)[O:1][BH2:3].[CH4:2]
bonds: broken O1–C2, B3–H4; formed C2–H4
barrier: 58 ± 1 kcal/mol
reaction energy: -38 ± 1 kcal/mol

reactant: C[O+](C(=O)C[N:2]=[CH2:1])[BH3-:3]
product: C[O+]1C(=O)C[NH:2][CH2:1][BH2-:3]1
bonds: broken B3–H4; formed C1–B3, N2–H4
barrier: 70 ± 1 kcal/mol
reaction energy: -24 ± 1 kcal/mol

reactant: [BH3-][O+](C)C([CH2:1]N=C)=[O:2]
product: [BH3-][O+](C)/C(=[CH:1]\N=C)[OH:2]
bonds: broken C1–H3; formed O2–H3
barrier: 72 ± 1 kcal/mol
reaction energy: 16 ± 1 kcal/mol

reactant: C=[N:1][CH2:2][C:3](=O)[O+:4](C)[BH3-:5]
product: C=[N:1][C:3](=O)[CH3:2].C[O:4][BH2:5]
bonds: broken N1–C2, C3–O4, B5–H6; formed N1–C3, C2–H6
barrier: 93 ± 1 kcal/mol
reaction energy: -32 ± 1 kcal/mol

reactant: C[CH:1]1C2=C(OCO2)[CH2:3][C:2]1=O
product: C/[C:1](=C1\OCOC1=[CH2:3])[CH:2]=O
bonds: broken C1–H4, C2–C3; formed C2–H4
barrier: 57 ± 1 kcal/mol
reaction energy: 4 ± 1 kcal/mol

reactant: C[CH:1]1C2=C(OCO2)[CH2:3][C:2]1=O
product: C/[CH:1]=C1\OCO\C1=[CH:3]\[CH:2]=O
bonds: broken C1–C2, C3–H4; formed C2–H4
barrier: 63 ± 1 kcal/mol
reaction energy: 4 ± 1 kcal/mol

reactant: CC1C(=O)CC2=[C:1]1O[CH2:2]O2
product: C[C@H]1C(=O)CC2=[O+][CH-:2]O[C@@H:1]21
bonds: broken C2–H3; formed C1–H3
barrier: 70 ± 1 kcal/mol
reaction energy: 40 ± 2 kcal/mol

reactant: CC1C(=O)CC2=[C:1]1O[CH2:2]O2
product: C[C@H]1C(=O)CC2=[O+][CH-:2]O[C@H:1]21
bonds: broken C2–H3; formed C1–H3
barrier: 71 ± 1 kcal/mol
reaction energy: 42 ± 2 kcal/mol

reactant: CC1C2=C(OCO2)[CH2:2]C1=[O:1]
product: CC1C2=C(OCO2)[CH:2]=C1[OH:1]
bonds: broken C2–H3; formed O1–H3
barrier: 78 ± 1 kcal/mol
reaction energy: 15 ± 1 kcal/mol

reactant: C[CH:1]1C2=C(CC1=[O:2])OCO2
product: C[C:1]1=C([OH:2])CC2=C1OCO2
bonds: broken C1–H3; formed O2–H3
barrier: 80 ± 1 kcal/mol
reaction energy: 14 ± 1 kcal/mol

reactant: CO[C@H:1]([OH:2])[C@@H:3](C)N=[NH:4]
product: C/[CH:3]=N/[NH2:4].CO[CH:1]=[O:2]
bonds: broken C1–C3, O2–H5; formed N4–H5
barrier: 46 ± 1 kcal/mol
reaction energy: -3 ± 1 kcal/mol

reactant: C[C@@H](N=N)[C@H:2]([O:1]C)[OH:3]
product: CC(N=N)[CH:2]=[O:3].C[OH:1]
bonds: broken O1–C2, O3–H4; formed O1–H4
barrier: 49 ± 1 kcal/mol
reaction energy: 17 ± 1 kcal/mol

reactant: CO[C@H:1]([OH:2])[C@@H:3](C)N=[NH:4]
product: C/[CH:3]=N\[NH2:4].CO[CH:1]=[O:2]
bonds: broken C1–C3, O2–H5; formed N4–H5
barrier: 50 ± 1 kcal/mol
reaction energy: -3 ± 1 kcal/mol

reactant: CO[C@H](O)[C@@H:1]([CH3:2])[N:3]=[NH:4]
product: COC(O)[CH2:1][CH3:2].[N:3]#[N:4]
bonds: broken C1–N3, C2–H5, N4–H6; formed C1–H5, C2–H6
barrier: 71 ± 1 kcal/mol
reaction energy: -52 ± 1 kcal/mol

reactant: CC(O)C(=[CH2:1])[O:2][CH2:3][OH:4]
product: CC(O)C([CH3:1])=[O:2].[CH2:3]=[O:4]
bonds: broken O2–C3, O4–H5; formed C1–H5
barrier: 35 ± 1 kcal/mol
reaction energy: 1 ± 1 kcal/mol

reactant: C=C(C(C)O)[O:1][CH2:2][OH:3]
product: C=C(C(C)O)[OH:1].[CH2:2]=[O:3]
bonds: broken O1–C2, O3–H4; formed O1–H4
barrier: 50 ± 1 kcal/mol
reaction energy: 14 ± 1 kcal/mol

reactant: CC([C:2](OCO)=[CH2:1])[OH:3]
product: C[C@H]1[C@:2](OCO)([CH3:1])[O:3]1
bonds: broken O3–H4; formed C1–H4, C2–O3
barrier: 64 ± 1 kcal/mol
reaction energy: 3 ± 1 kcal/mol

reactant: C=C(OCO)[CH:1]([CH3:2])[OH:3]
product: C=C(OCO)[CH:1]=[CH2:2].[OH2:3]
bonds: broken C1–O3, C2–H4; formed O3–H4
barrier: 74 ± 1 kcal/mol
reaction energy: 12 ± 1 kcal/mol

reactant: CC(O)[C:2](=[CH2:1])[O:3]CO
product: CC(O)[C:2]#[CH:1].OC[OH:3]
bonds: broken C1–H4, C2–O3; formed O3–H4
barrier: 82 ± 1 kcal/mol
reaction energy: 32 ± 1 kcal/mol

reactant: O[C:2](C=[O:1])(CF)[CH2:3][SH:4]
product: O/[C:2](=C\[OH:1])CF.[CH2:3]=[S:4]
bonds: broken C2–C3, S4–H5; formed O1–H5
barrier: 42 ± 1 kcal/mol
reaction energy: 33 ± 1 kcal/mol

reactant: OC(CF)(C[SH:3])[CH:2]=[O:1]
product: O[C@@]1(CF)C[S:3][C@H:2]1[OH:1]
bonds: broken S3–H4; formed O1–H4, C2–S3
barrier: 47 ± 1 kcal/mol
reaction energy: 2 ± 1 kcal/mol

reactant: O=C[C:1](O)([CH2:2]F)[CH2:3][SH:4]
product: O=C[C:1](O)([CH2:3][CH2:2]F)[SH:4]
bonds: broken C1–C2, C3–S4; formed C1–S4, C2–C3
barrier: 87 ± 1 kcal/mol
reaction energy: -1 ± 1 kcal/mol